Computed reactions and their energies (gas phase, no zero-point energy; reactants and products apart; closed-shell steps only)

**CCC1=CC(OC)CO1**
1. C=O.CCC1C=CCO1; energy change 17.1 ± 0.4 kcal/mol  (loss of formaldehyde)
2. CCC(=O)[C@@H]1C[C@@H]1OC; energy change 7.0 ± 0.4 kcal/mol  ([1,3] shift of a group)
3. CCC(=O)/C=C(\C)OC; energy change -10.4 ± 0.4 kcal/mol
4. C=C(CC(=O)CC)OC; energy change -5.2 ± 0.4 kcal/mol
**CCN(OC)C(=O)CCF**
1. C=O.CC/N=C(\O)CCF; energy change -8.4 ± 0.7 kcal/mol  (loss of formaldehyde)
2. C=C.CO/N=C(/O)CCF; energy change 29.6 ± 0.7 kcal/mol  (loss of ethylene)
3. C=CC(=O)N(CC)OC.F; energy change 12.9 ± 0.7 kcal/mol  (loss of hydrogen fluoride)
4. CCN(OC)/C(O)=C/CF; energy change 21.1 ± 0.7 kcal/mol  ([1,3] hydrogen shift)
5. C/C=N\C(=O)CCF.CO; energy change -13.2 ± 0.7 kcal/mol  (loss of methanol)
**CN1C=CSC1CO**
1. CN1[C@@H]2CS[C@H]1CO2; energy change -5.3 ± 0.6 kcal/mol
2. C/N=C/[CH-]/[S+]=C\CO; energy change 38.4 ± 0.6 kcal/mol  (ring opening)
3. CN1C[C@@H]2OC[C@H]1S2; energy change 3.2 ± 0.6 kcal/mol
4. CN(/C=C/O)CC=S; energy change 21.9 ± 0.6 kcal/mol
5. C=O.CN1C=CSC1; energy change 23.0 ± 0.6 kcal/mol  (loss of formaldehyde)
**C/C=N\SC.NC1=C=CC=N1**
1. CSNC(C)C1=CC=NC1=N; energy change -75.0 ± 0.8 kcal/mol  (addition)
2. CS/N=C(/C)C1C=NC(N)=C1; energy change -79.8 ± 0.8 kcal/mol  (addition)
**CC#C/C(CN)=C(\CC)CO**
1. CC=C=C(CN)/C(=C\C)CO; energy change 2.6 ± 0.8 kcal/mol  ([1,5] hydrogen shift)
**CCOC1=C(C=O)NC1=O**
1. CCOC(=C=O)C(=N)C=O; energy change -2.2 ± 0.7 kcal/mol  (ring opening)
2. C=C.O=CC1NC(=O)C1=O; energy change 0.4 ± 0.7 kcal/mol  (loss of ethylene)
3. CCO/C=C1/NC(=O)C1=O; energy change -10.5 ± 0.7 kcal/mol  ([1,5] shift of a group)
4. CCOC#CC=O.N=C=O; energy change 15.6 ± 0.7 kcal/mol  (retro-[2+2] cycloaddition)
5. CCOC1=C(O)N=C1C=O; energy change 27.3 ± 0.7 kcal/mol  ([1,5] hydrogen shift)
**C=C(F)C12[CH-][S+]1O2.NC(S)CO**
1. C/C(F)=C1/OS[C@@H]1S[C@@H](N)CO; energy change -15.1 ± 0.8 kcal/mol
**CP(C)[C@@H]1CC[C@@H]1CC#N**
1. C=C=N.CP(C)C1C=CC1; energy change 55.1 ± 0.7 kcal/mol